Isomers by computed energy, kJ/mol (electronic energies, gas phase; best shapes found)

| isomer | energy |
|---|---|
| C/[S+]=C1/C=[B-](C)[SiH](O)C1 | 0 |
| CSC1C=[B-](C)[Si](=[OH+])C1 | 76 ± 3 |
| C/[BH-]=C/C(C[SiH]=O)=[S+]/C | 110 ± 3 |
| C/[S+]=C(C)/C=[B-](/C)[SiH]=O | 144 ± 3 |
| C=C(CB(C)[SiH]=O)SC | 159 ± 3 |
| C[SH+]C1=C[SiH](O)[B-](C)=C1 | 250 ± 3 |

---

| isomer | energy |
|---|---|
| CCC(N)C(C)=N | 0 |
| CCC(C)(N)C=N | 7 ± 2 |
| CC(=N)CCCN | 12 ± 2 |
| C[C@]1(N)CC[C@@H]1N | 36 ± 2 |
| CC1([NH3+])CC[C-]1N | 349 ± 2 |

---

| isomer | energy |
|---|---|
| FC(F)(F)c1cccc(C2CS2)c1 | 0 |
| FC(F)(F)c1cccc(/C=C/S)c1 | 3 ± 4 |
| FC(F)(F)c1cccc(CC=S)c1 | 12 ± 4 |
| FC(F)(F)C1=CC=C/C(=C/C=S)C1 | 103 ± 4 |

---

| isomer | energy |
|---|---|
| C/C(C#N)=C1\OC1Cl | 0 |
| CC#C/N=C\C(=O)Cl | 26 ± 9 |
| CC1=C=NC(Cl)C1=O | 113 ± 9 |
| CC1C#[N+]C(Cl)=C1[O-] | 128 ± 9 |

---

| isomer | energy |
|---|---|
| O=CCCS | 0 |
| OCC1CS1 | 29 ± 1 |
| O/C=C\CS | 30 ± 1 |
| C=CC(O)S | 44 ± 1 |

---

| isomer | energy |
|---|---|
| CC(=O)/C=C/c1cccc(C2CO2)c1 | 0 |
| O=C/C=C\Cc1cccc(C2CO2)c1 | 45 ± 2 |
| C(=C\[C@H]1CO1)/c1cccc([C@H]2CO2)c1 | 126 ± 2 |

---

| isomer | energy |
|---|---|
| C=C1C=COC(CO)N1 | 0 |
| C=C(CC=O)/N=C/CO | 25 ± 3 |
| O=CCC1=NC(CO)C1 | 42 ± 3 |
| OCC1N=C2CC(C2)O1 | 240 ± 3 |

---

| isomer | energy |
|---|---|
| CC(=O)CC1=CC(=S)OC1 | 0 |
| CC(=O)/C=C(\C=C=S)CO | 111 ± 3 |
| CC1C=C(CO)C(=C=S)O1 | 157 ± 3 |
| CC(=O)CC(=C=C=S)CO | 165 ± 3 |
| CC(=O)/C=C(/C#CS)CO | 168 ± 3 |
| CC(=O)CC1(C=C=S)CO1 | 174 ± 3 |
| CC(=O)CC1=C=C(S)OC1 | 237 ± 3 |
| C[C@]12C[C@@]1(CO)C#CSO2 | 396 ± 3 |

---

| isomer | energy |
|---|---|
| OO/C(S)=C/SS | 0 |
| OOC(S)(S)C=S | 24 ± 2 |
| SC1OOC1(S)S | 38 ± 2 |

---

| isomer | energy |
|---|---|
| N[C@H]1COC(C#CCl)=C[Si@@H]1Cl | 0 |
| NC1=[Si](Cl)CC(=C=CCl)OC1 | 83 ± 3 |
| NC1=[Si](Cl)CC(C#CCl)OC1 | 111 ± 3 |
| NC1C[O+]=C(C#CCl)C[Si-]1Cl | 139 ± 3 |